Addition: 15 computed examples (electronic energies, gas phase; relative to separate molecules; closed-shell steps only; ±0.8 kcal/mol)

(barrier, reaction energy; kcal/mol)
C=C[SiH2]C.C=NC(O)(O)Cl>>C/[SiH]=C/CCNC(O)(O)Cl  40  -7
CC(Br)OC=N.CC1=C(N)P1>>C[C@H](Br)O[C@@H](N)[C@@]1(C)PC1=N  36  -19
CC(Br)OC=N.CC1=C(N)P1>>C[C@H](Br)OCN[C@@]1(C)PC1=N  47  -9
C=CSC(N)=S.C[SiH2]C(O)S>>C[SiH2][C@H](S)O[C@@H](C)SC(N)=S  49  -19
C=CC(=O)OC.C=CC(F)C=O>>C=CC(O)(C/C=C(\F)C=O)OC  42  0
C=NC(F)Cl.O=Cc1ccco1>>O=C[C@H]1OC=C[C@@H]1C/N=C(/F)Cl  43  -9
CN=C(O)O.N#CF>>C=NC(O)(O)C(=N)F  45  -20
O=CC1CNO1.SC1=CNO1>>O[C@H]([C@H]1CNO1)[C@@H]1NOC1=S  9  -40
C=CP(C)Cl.FC1N=CNO1>>CP(Cl)CCN1C=NOC1F  32  -29
C#CC1(S)CO1.O=CSC=S>>O[C@H](C#C[C@@]1(S)CO1)SC=S  65  -11
ClC1C=NO1.N/C=C(/O)P>>N/C=C(\P)O[C@H]1NO[C@@H]1Cl  44  -13
C=CP(C)Cl.FC1N=CNO1>>C[C@H](N1C=N[C@H](F)O1)P(C)Cl  45  -23
C#CONCO.CC1O[SiH2]1>>C[C@H]1O[Si@@H]1/C=C/ONCO  23  -64
C/C(=C/S)ON.CO/C(N)=C\Br>>CO[C@H](N)[C@H](Br)[C@](C)(C=S)ON  33  -21
C#C/N=C/CO.C#CC(C)(F)Br>>C#C/N=C/COC(=C)C(C)(F)Br  54  -35